Calculated barriers (gas phase, no zero-point energy; ±0.6 kcal/mol)

reactant: N[C:1](N)([OH:2])[CH2:3]C=[O:4]
product: C(=[CH2:3])[OH:4].N[C:1](N)=[O:2]
bonds: broken C1–C3, O2–H5; formed O4–H5
barrier: 31.6 kcal/mol

reactant: N[C:2](CC=O)([NH2:1])[OH:3]
product: N[C:2](CC=O)=[O:3].[NH3:1]
bonds: broken N1–C2, O3–H4; formed N1–H4
barrier: 39.0 kcal/mol

reactant: O=CC[C:2](O)([NH2:1])[NH2:3]
product: O=CC[C:2](O)=[NH:3].[NH3:1]
bonds: broken N1–C2, N3–H4; formed N1–H4
barrier: 52.1 kcal/mol

reactant: NC(N)(O)[CH2:1]C=[O:2]
product: NC(N)(O)/[CH:1]=C/[OH:2]
bonds: broken C1–H3; formed O2–H3
barrier: 70.8 kcal/mol

reactant: CNC(CN)[O:1][CH2:2][OH:3]
product: CNC(CN)[OH:1].[CH2:2]=[O:3]
bonds: broken O1–C2, O3–H4; formed O1–H4
barrier: 47.5 kcal/mol

reactant: C[NH:1][CH:2](CN)[O:3]CO
product: C/[N:1]=[CH:2]\CN.OC[OH:3]
bonds: broken N1–H4, C2–O3; formed O3–H4
barrier: 50.9 kcal/mol

reactant: C[NH:1][CH:2](CN)[O:3]CO
product: C/[N:1]=[CH:2]/CN.OC[OH:3]
bonds: broken N1–H4, C2–O3; formed O3–H4
barrier: 51.4 kcal/mol

reactant: C[NH:1][CH:2](CN)[O:3][CH2:4]O
product: C[NH:1][CH2:4]O.NC[CH:2]=[O:3]
bonds: broken N1–C2, O3–C4; formed N1–C4
barrier: 64.1 kcal/mol

reactant: CN[CH:1](C[NH2:2])OCO
product: CN[C-:1](C[NH3+:2])OCO
bonds: broken C1–H3; formed N2–H3
barrier: 72.7 kcal/mol

reactant: CN[CH:1](CN)[O:2][CH2:3]O
product: CN[C:1](CN)=[O:2].O[CH3:3]
bonds: broken C1–H4, O2–C3; formed C3–H4
barrier: 79.8 kcal/mol